Calculated reactions, lowest barriers found (electronic energies, gas phase; products apart)

N#CO[C@@]12NC[C@]1(Cl)O2

| product | barrier (kJ/mol) | reaction energy (kJ/mol) | kind |
|---|---|---|---|
| N#COC1(Cl)NCC1=O | 48 ± 3 | -122 ± 3 |  |

---

C=CC(C)(C=C)SCO

| product | barrier (kJ/mol) | reaction energy (kJ/mol) | kind |
|---|---|---|---|
| C=C/C(C)=C\C.OC=S | 162 ± 3 | 4 ± 3 |  |
| C=C[C@@]1(C)SCO[C@H]1C | 219 ± 3 | -64 ± 3 |  |
| C=CC(C)(S)C=C.C=O | 230 ± 3 | 78 ± 3 | loss of formaldehyde |
| C=C[C@@]1(C)C[C@H]1SCO | 266 ± 9 | 20 ± 3 |  |
| C=CC1(C)CCOCS1 | 271 ± 3 | -57 ± 3 |  |
| C=C[C@@]1(C)S[C@@H](O)[C@H]1C | 370 ± 3 | -47 ± 3 |  |